Easiest reactions found, calculated (gas phase, electronic energies; reactants and products apart; from a machine-learned potential)

# CC(=S)C(C)=S.C[Si](C)(N)N=S

| product | barrier (kcal/mol) | reaction energy (kcal/mol) | kind |
|---|---|---|---|
| C/C(S)=C(/C)SN[Si](C)(C)N=S | 43.4 ± 2.2 | -9.0 ± 2.2 | addition |
| C/C(S)=C(/C)SC[Si](C)(N)N=S | 58.7 ± 2.2 | -15.7 ± 2.2 | addition |


# C[C@@]1(Br)C[C@@H](O)[C@@H](N)S1

| product | barrier (kcal/mol) | reaction energy (kcal/mol) | kind |
|---|---|---|---|
| C[C@@](S)(Br)C[C@@H](O)C=N | 47.6 ± 0.7 | 18.5 ± 0.7 |  |
| C=C(Br)C[C@@H](O)[C@@H](N)S | 74.1 ± 2.1 | 21.9 ± 0.6 |  |
| CC(C)(Br)SC(N)C=O | 92.4 ± 0.6 | 12.6 ± 0.6 |  |
| CC(Br)(CC=O)SCN | 92.6 ± 0.6 | 17.4 ± 0.6 |  |


# N#COCC=S.N=CC1NO1

| product | barrier (kcal/mol) | reaction energy (kcal/mol) | kind |
|---|---|---|---|
| N#COCC1NS1.N=CC=O | 8.4 ± 0.8 | -38.2 ± 0.8 |  |


# BC=C=C1C(Cl)=C/C1=N\C=C

| product | barrier (kcal/mol) | reaction energy (kcal/mol) | kind |
|---|---|---|---|
| BC=C=C=C(Cl)C=C=NC=C | 33.5 ± 0.8 | 6.2 ± 0.8 | ring opening |


# CO[C@@H](C)[C@H](Cl)SC

| product | barrier (kcal/mol) | reaction energy (kcal/mol) | kind |
|---|---|---|---|
| CO/C(C)=C\SC.Cl | 40.5 ± 0.6 | 14.4 ± 0.6 | loss of hydrogen chloride |
| C/C=C(\Cl)SC.CO | 65.6 ± 0.6 | 14.6 ± 0.6 | loss of methanol |
| C=CC(Cl)SC.CO | 70.5 ± 0.6 | 18.3 ± 0.6 | loss of methanol |
| C.COC(C)(Cl)C=S | 84.1 ± 2.1 | 14.2 ± 0.6 | loss of methane |
| CCl.COC(C)C=S | 85.5 ± 0.6 | 21.1 ± 0.6 | loss of chloromethane |


# CC1(S)C=C1.O=C/C(S)=N\O

| product | barrier (kcal/mol) | reaction energy (kcal/mol) | kind |
|---|---|---|---|
| C[C@@]1(S)C[C@H]1[C@@](S)(C=O)N=O | 27.4 ± 0.8 | -30.4 ± 0.8 | addition |
| C[C@@]1(S)C[C@H]1[C@](S)(C=O)N=O | 30.1 ± 0.8 | -29.6 ± 0.8 | addition |